Substituent effects on [R]COC with bromide (substitution at carbon), computed (gas phase, electronic energies; relative to the pair in contact; lowest routes found; ±0.5 kcal/mol)

R = 2-thienyl: COCc1cccs1.[Br-] → CBr.[O-]Cc1cccs1

barrier, kcal/mol
COCC=O.[Br-] → CBr.O=CC[O-]: 44.3
COCCF.[Br-] → CBr.[O-]CCF: 46.4
COCC(F)F.[Br-] → CBr.[O-]CC(F)F: 43.9
COCc1cccs1.[Br-] → CBr.[O-]Cc1cccs1: 40.2
COCS(C)(=O)=O.[Br-] → CBr.CS(=O)(=O)C[O-]: 43.0